Computed reactions, easiest found (electronic energies, gas phase; products apart; closed-shell steps only)

From CP(F)C(=O)[Si](C)(Cl)ON
→ CP(F)C(=O)O[Si](C)(N)Cl: activation energy 157 ± 9 kJ/mol, ΔE -337 ± 3 kJ/mol
→ CP=C=O.C[Si](F)(Cl)ON: activation energy 182 ± 3 kJ/mol, ΔE -61 ± 3 kJ/mol
→ CP(F)C(=O)[NH2+][Si](C)([O-])Cl: activation energy 208 ± 9 kJ/mol, ΔE -201 ± 3 kJ/mol
→ CP(F)C=O.C[Si]1(Cl)NO1: activation energy 309 ± 3 kJ/mol, ΔE 119 ± 3 kJ/mol
From C[C@H]1NCC[C@@H](O)[C@@H]1[SiH3]
→ CC1NCCC=C1[SiH3].O: activation energy 275 ± 3 kJ/mol, ΔE 46 ± 3 kJ/mol  (loss of water)
→ C[C@H]1[NH2+]C[CH-][C@@H](O)[C@@H]1[SiH3]: activation energy 302 ± 3 kJ/mol, ΔE 275 ± 3 kJ/mol  (hydrogen shift)
→ C[C@H]1NCC=C[C@@H]1[SiH3].O: activation energy 310 ± 3 kJ/mol, ΔE 56 ± 3 kJ/mol  (loss of water)
→ CCN[C@H](C)[C@@H]([SiH3])C=O: activation energy 368 ± 3 kJ/mol, ΔE 33 ± 3 kJ/mol
→ CC(C[SiH3])NCCC=O: activation energy 369 ± 3 kJ/mol, ΔE 51 ± 3 kJ/mol
→ C/C=N/CCC(O)C[SiH3]: activation energy 417 ± 3 kJ/mol, ΔE 50 ± 3 kJ/mol
→ C=N[C@H](C)[C@@H]([SiH3])[C@@H](C)O: activation energy 474 ± 3 kJ/mol, ΔE 73 ± 3 kJ/mol